Calculated reactions, lowest barriers found (gas phase, no zero-point energy; relative to separate molecules; machine-learned potential, ±3 kJ/mol)

**c1ccncc1.c1csc(C2CS2)c1**

| product | barrier (kJ/mol) | reaction energy (kJ/mol) | kind |
|---|---|---|---|
| C1=C[C@@H]2N=C[C@H]1[C@H]1SC([C@H]3CS3)=C[C@H]12 | 164 | +52 | [4+2] cycloaddition |
| C1=C[C@@H]2[C@@H]3C=C[C@@H](C=N3)[C@]2([C@@H]2CS2)S1 | 169 | +56 | [4+2] cycloaddition |
| C1=C[C@@H]2[C@H]3C=C[C@H](N=C3)[C@]2([C@@H]2CS2)S1 | 171 | +59 | [4+2] cycloaddition |
| C1=C[C@@H]2[C@@H]3C=C[C@@H](N=C3)[C@]2([C@H]2CS2)S1 | 183 | +55 | [4+2] cycloaddition |
| C1=C[C@@H](c2csc([C@@H]3CS3)c2)N=CC1 | 243 | +38 | addition |
| C1=C[C@@](c2ccccn2)([C@@H]2CS2)SC1 | 250 | -25 | addition |


**C#CC1CS1.c1ccncc1**

| product | barrier (kJ/mol) | reaction energy (kJ/mol) | kind |
|---|---|---|---|
| C1=C[C@@H]2C=N[C@H]1C=C2[C@H]1CS1 | 134 | -72 | [4+2] cycloaddition |
| C1=C[C@@H]2N=C[C@H]1C=C2[C@@H]1CS1 | 136 | -66 | [4+2] cycloaddition |
| C1=C[C@@H]2C=N[C@H]1C=C2[C@@H]1CS1 | 136 | -65 | [4+2] cycloaddition |
| C(=CC1CC=CC=N1)=C1CS1 | 207 | +52 | addition |
| C(#C[C@H]1C=CCC=N1)[C@@H]1CS1 | 209 | +38 | addition |
| C(=CC1C=NC=CC1)=C1CS1 | 210 | +59 | addition |
| C(=CC1C=CC=NC1)=C1CS1 | 214 | +57 | addition |
| C#C[C@@H]1S[C@H]1[C@@H]1C=CCN=C1 | 285 | +34 | addition |


**C=CC1CS1.c1ccncc1**

| product | barrier (kJ/mol) | reaction energy (kJ/mol) | kind |
|---|---|---|---|
| C1=C[C@@H]2C[C@H]([C@@H]3CS3)[C@H]1C=N2 | 123 | -22 | [4+2] cycloaddition |
| C1=C[C@@H]2C[C@H]([C@H]3CS3)[C@H]1C=N2 | 124 | -24 | [4+2] cycloaddition |
| C1=C[C@@H]2N=C[C@H]1C[C@@H]2[C@@H]1CS1 | 125 | -23 | [4+2] cycloaddition |
| C1=CN2C=CC1[C@@H]([C@@H]1CS1)C2 | 190 | +61 | [4+2] cycloaddition |
| C=C([C@@H]1C=CCN=C1)[C@@H]1CS1 | 255 | +39 | addition |
| C=C[C@@]1([C@H]2C=CCC=N2)CS1 | 277 | +32 | addition |
| C=C[C@@H]1S[C@H]1[C@@H]1C=CCN=C1 | 284 | +33 | addition |